Substituent effects on [R]C1=CC(=O)C=CC1=O with methanethiolate (addition), calculated (gas phase, electronic energies; relative to the pair in contact; lowest routes found; from a machine-learned potential, ±0.8 kcal/mol)

R = aminomethyl: C[S-].NCC1=CC(=O)C=CC1=O → CSC1(CN)C=C([O-])C=CC1=O

barrier, kcal/mol
CCC1=CC(=O)C=CC1=O.C[S-] → CCC1(SC)C=C([O-])C=CC1=O: 3.2
CC(=O)OC1=CC(=O)C=CC1=O.C[S-] → CSC1(OC(C)=O)C=C([O-])C=CC1=O: 4.0
C=C(C)C1=CC(=O)C=CC1=O.C[S-] → C=C(C)C1(SC)C=C([O-])C=CC1=O: 4.7
C[S-].O=C1C=CC(=O)C(O)=C1 → CSC1(O)C=C([O-])C=CC1=O: 5.6
C[S-].NCC1=CC(=O)C=CC1=O → CSC1(CN)C=C([O-])C=CC1=O: 6.1
C[S-].O=C1C=CC(=O)C(CF)=C1 → CSC1(CF)C=C([O-])C=CC1=O: 7.2
C[S-].O=C1C=CC(=O)C(c2ccco2)=C1 → CSC1(c2ccco2)C=C([O-])C=CC1=O: 8.1